Isomers by computed energy, kcal/mol (gas phase, no zero-point energy; best shapes found; ±0.6 kcal/mol)

CC(=O)NC1=NOCC1  0.0
CC(=O)/N=C1\CCON1  10.6
C=C(O)NC1=NOCC1  21.3
CCON=C=NC(C)=O  34.8
C=C([O-])/[NH+]=C1/CCON1  46.1
CC(=O)NC1=CC[OH+][N-]1  57.6